Computed reactions and their energies (electronic energies, gas phase; products apart; closed-shell steps only; machine-learned potential, ±0.03 eV)

C=C(O)C1=C[C@H](C)N[C@@H]1N

| product | reaction energy (eV) |
|---|---|
| C=C(O)C1=CC(C)N=C1.N | +0.25 |
| C[C@H]1C[C@]2(CC2=O)[C@@H](N)N1 | +0.74 |
| C=C(O)/C=C/C(C)/N=C/N | +0.17 |
| C=C(O)[C@@]12C[C@H](C)N[C@@H]1N2 | +0.54 |
| C=C(O)C(=C)C(N)/N=C/C | +0.60 |